Loss of hydrogen sulfide, calculated reaction energy (gas phase, electronic energies; products apart; closed-shell steps only; machine-learned potential, ±2 kJ/mol)

(reaction energy; kJ/mol)
CC/C=C(\NS)P(C)CC>>C/C=C\C(=N)P(C)CC.S  +18
NCOC(O)CCS>>C=CC(O)OCN.S  +99
N[C@H]1C=C1[C@](N)(O)S>>NC(=O)C1=CC1N.S  -29
CC(=O)C(C)CSS>>CC(=O)C(C)C=S.S  +106
N/C(Cl)=N/C(O)CS>>CC(=O)/N=C(/N)Cl.S  +9
C=C(C(=C)C(C)(O)S)C(=O)S>>C=C(C(=C)C(=O)S)C(C)=O.S  +22
CSC1=CCC(S)C1>>CSC1=CC=CC1.S  +71
CC[C@H](O)[C@H](F)CS>>C=C(F)C(O)CC.S  +86
CC/C(=N/COC)C(N)S>>CC/C(C=N)=N/COC.S  +66
SSC1=CCC(Br)C1>>S.S=C1C=CC(Br)C1  +69